Computed activation energies (gas phase, electronic energies; relative to separate molecules; closed-shell steps only)

O=C(O)C[C@@H]1NC(=O)[C@@H]1c1ccco1

| product | barrier (kJ/mol) | kind |
|---|---|---|
| O=C(O)C[C@@H]1N=C(O)[C@@H]1c1ccco1 | 289 ± 4 | [1,3] hydrogen shift |
| O=C1CC(Cc2ccco2)NC(=O)O1 | 306 ± 4 |  |
| C[C@@H]1NC(=O)[C@@H]1c1ccco1.O=C=O | 320 ± 4 | loss of carbon dioxide |

FC1=NNCO1.N[C@@]1(F)O[C@H]1O

| product | barrier (kJ/mol) | kind |
|---|---|---|
| O[C@@H]1O[C@]1(F)N[C@@]1(F)NNCO1 | 196 ± 4 | addition |

CCC(S)C=C=S

| product | barrier (kJ/mol) | kind |
|---|---|---|
| CC[C@@H]1S[C@@H]1C=S | 162 ± 9 |  |
| CC/C=C\C(=S)S | 165 ± 2 | [1,3] shift of a group |
| CCC([S-])CC#[S+] | 188 ± 2 | [1,3] hydrogen shift |
| C#CS.CCC=S | 204 ± 2 |  |
| CCC1CC(=S)S1 | 220 ± 2 |  |
| CCC1C=C(S)S1 | 221 ± 2 |  |
| SC1=CC(S)CC1 | 236 ± 2 |  |
| CCC(S)C#CS | 247 ± 2 |  |

BC(C)/N=C\F.COC(F)=S

| product | barrier (kJ/mol) | kind |
|---|---|---|
| CC(BCOC(F)=S)/N=C\F.[H][H] | 93 ± 3 |  |
| COC(F)/[S+]=C\N=C(\C)[BH2-]F | 169 ± 3 |  |

O=C1N[C@@H](OC(F)(F)F)[C@H]1Br

| product | barrier (kJ/mol) | kind |
|---|---|---|
| O=C1N=CC1Br.OC(F)(F)F | 217 ± 3 |  |
| FC(F)(F)O/C=C\Br.N=C=O | 223 ± 3 | retro-[2+2] cycloaddition |
| N=COC(F)(F)F.O=C=CBr | 242 ± 3 | retro-[2+2] cycloaddition |
| OC1=N[C@@H](OC(F)(F)F)[C@H]1Br | 274 ± 3 | [1,3] hydrogen shift |
| OC1=C(Br)C(OC(F)(F)F)N1 | 374 ± 3 | [1,3] hydrogen shift |
| N=C(OC(F)(F)F)C(Br)C=O | 413 ± 4 |  |
| O=C=NC(CBr)OC(F)(F)F | 431 ± 3 |  |

C/C(Cl)=C1/N=NN1

| product | barrier (kJ/mol) | kind |
|---|---|---|
| CC(Cl)=C=N.N#N | 92 ± 2 | retro-[2+2] cycloaddition |
| CC(Cl)=C=NN=N | 140 ± 2 | ring opening |
| CC(Cl)C1=NN=N1 | 312 ± 2 | [1,5] hydrogen shift |